Calculated reaction path (electronic energies, gas phase; from a machine-learned potential, ±0.6 kcal/mol)

Cl[C@H]1C[C@H]2N[C@H]2C1 → C1=C[C@H]2N[C@H]2C1.Cl (loss of hydrogen chloride)

Start (Å)
Cl -0.150 2.013 -1.683
C 0.423 1.254 -0.163
C -0.750 0.837 0.741
C -0.908 -0.646 0.527
N -0.993 -1.014 -0.898
C 0.284 -1.164 -0.177
C 1.236 -0.024 -0.436
H 1.032 2.021 0.300
H -1.648 1.406 0.513
H -0.480 1.022 1.783
H -1.444 -1.244 1.250
H -1.436 -1.921 -0.977
H 0.665 -2.158 0.007
H 1.647 -0.026 -1.443
H 2.065 -0.080 0.274

Saddle point (Å), 59 kcal/mol above the start
Cl -0.538 2.442 -1.662
C 0.608 1.092 0.223
C -0.626 0.772 0.813
C -0.852 -0.707 0.661
N -1.042 -1.093 -0.749
C 0.283 -1.241 -0.133
C 1.225 -0.094 -0.442
H 1.102 2.047 0.304
H -1.005 1.365 -0.214
H -1.038 1.357 1.624
H -1.338 -1.269 1.443
H -1.492 -2.000 -0.796
H 0.680 -2.232 0.029
H 1.374 0.084 -1.504
H 2.206 -0.245 0.019

Product (Å), +8 kcal/mol from the start
Cl -1.114 1.643 -2.573
C 0.778 1.101 0.654
C -0.363 0.758 1.260
C -0.778 -0.607 0.844
N -1.056 -0.679 -0.616
C 0.265 -1.087 -0.094
C 1.323 -0.007 -0.213
H 1.250 2.068 0.729
H -1.141 0.651 -1.682
H -0.947 1.387 1.914
H -1.338 -1.267 1.490
H -1.606 -1.504 -0.827
H 0.528 -2.130 -0.171
H 1.456 0.318 -1.246
H 2.287 -0.366 0.150

Changing bonds at start, saddle and product (Å; atoms numbered as listed): Cl1-C2 1.79, 2.59, 3.78; C3-H9 1.09, 1.25, 3.05; Cl1-H9 2.73, 1.86, 1.33


CC/C(N)=C1/CC=C1/C=N\C → C=N/C=C1\CC\C1=C(/N)CC ([1,5] hydrogen shift)

Start (Å)
C 1.879 -1.843 1.536
C 0.874 -2.101 0.412
C -0.453 -1.457 0.681
N -1.292 -2.199 1.527
C -0.852 -0.289 0.162
C -2.116 0.547 0.373
C -1.459 1.522 -0.587
C -0.348 0.750 -0.759
C 0.880 0.856 -1.549
N 1.372 1.883 -2.130
C 0.662 3.144 -2.032
H 1.500 -2.187 2.498
H 2.087 -0.777 1.622
H 2.817 -2.361 1.344
H 0.720 -3.176 0.291
H 1.279 -1.734 -0.527
H -0.798 -2.719 2.234
H -2.042 -1.663 1.935
H -3.040 0.092 0.014
H -2.264 0.925 1.387
H -1.786 2.466 -0.989
H 1.455 -0.059 -1.654
H -0.216 3.134 -2.681
H 1.319 3.943 -2.364
H 0.326 3.355 -1.013

Saddle point (Å), 32 kcal/mol above the start
C 1.888 -2.119 1.082
C 0.681 -2.224 0.149
C -0.482 -1.412 0.633
N -1.278 -2.024 1.607
C -0.779 -0.207 0.130
C -1.896 0.802 0.400
C -1.273 1.633 -0.740
C -0.215 0.677 -0.897
C 1.093 0.963 -1.304
N 1.480 2.219 -1.460
C 0.523 3.171 -1.618
H 1.642 -2.450 2.091
H 2.231 -1.087 1.146
H 2.711 -2.734 0.723
H 0.369 -3.267 0.058
H 0.957 -1.887 -0.850
H -0.773 -2.645 2.218
H -1.854 -1.386 2.134
H -2.912 0.455 0.211
H -1.849 1.277 1.380
H -1.881 2.051 -1.531
H 1.878 0.224 -1.205
H -0.165 3.062 -2.454
H 0.866 4.187 -1.462
H -0.458 2.777 -0.704

Product (Å), -4 kcal/mol from the start
C 1.842 -2.046 1.052
C 0.674 -2.133 0.068
C -0.531 -1.395 0.564
N -1.446 -2.149 1.299
C -0.754 -0.097 0.299
C -1.895 0.836 0.666
C -1.236 1.906 -0.258
C -0.074 0.942 -0.476
C 1.159 1.097 -0.990
N 1.646 2.301 -1.529
C 0.917 2.933 -2.359
H 1.570 -2.465 2.020
H 2.131 -1.007 1.208
H 2.708 -2.593 0.680
H 0.403 -3.178 -0.101
H 0.970 -1.720 -0.897
H -1.045 -2.928 1.795
H -2.061 -1.610 1.887
H -2.889 0.512 0.357
H -1.926 1.126 1.718
H -1.827 2.113 -1.147
H 1.908 0.325 -0.883
H -0.033 2.544 -2.727
H 1.261 3.892 -2.731
H -0.968 2.849 0.217

Changing bonds at start, saddle and product (Å; atoms numbered as listed): C11-H25 1.09, 1.40, 3.19; C7-H25 2.59, 1.41, 1.09